Computed reactions and their energies (gas phase, electronic energies; products apart; closed-shell steps only; ±0.6 kcal/mol)

Start: C[SiH]1C2=C1C(=S)ON2

| product | reaction energy (kcal/mol) | kind |
|---|---|---|
| C[SiH]1SC(=O)C1=C=N | -82.0 |  |
| C[SiH]1C(=N)/C1=C1\OS1 | 17.6 | [1,5] shift of a group |
| C/[SiH]=C1\C=NOC1=S | -25.3 |  |

---

Start: C[Si](C)(C)C1=C[C@H]([C@@H]2CO2)C1

| product | reaction energy (kcal/mol) | kind |
|---|---|---|
| C=C(/C=C/C1CO1)[Si](C)(C)C | -9.7 | ring opening |
| C=C(/C=C\C1CO1)[Si](C)(C)C | -7.1 | ring opening |
| C[Si](C)(C)C1=C/C(=C/CO)C1 | -13.3 |  |
| C[Si](C)(C)C1=CC(CC=O)C1 | -22.2 |  |

---

Start: C[C@H]1CS[C@H](C)[C@@](C)(S)C1

| product | reaction energy (kcal/mol) | kind |
|---|---|---|
| CC1=C(C)SCC(C)C1.S | 18.3 | loss of hydrogen sulfide |
| C=C1C[C@@H](C)CS[C@@H]1C.S | 21.3 | loss of hydrogen sulfide |
| C=C[C@@](C)(S)C[C@@H](C)CS | 26.3 |  |
| CC(=S)C(C)SCC(C)C | 15.9 |  |
| CCSCC(C)CC(C)=S | 19.7 |  |

---

Start: C/C=N\C(O)=C(\C)SCCl

| product | reaction energy (kcal/mol) | kind |
|---|---|---|
| C[C@H]1N=C(O)[C@]1(C)SCCl | -3.4 | ring closure (ring of 4) |
| C=C/N=C(/O)C(C)SCCl | -5.4 | [1,5] hydrogen shift |
| CC(=S)/C(O)=N\C(C)CCl | -12.2 | [1,5] shift of a group |
| C[C@H]1N=C(O)[C@](C)(CCl)S1 | -31.9 |  |

---

Start: CC(C)(C)C1C=C(F)C1

| product | reaction energy (kcal/mol) | kind |
|---|---|---|
| C=C(F)/C=C/C(C)(C)C | -10.9 | ring opening |
| CC(C)(C)[C@H]1[C@H]2[C@H](F)[C@H]21 | 21.2 |  |
| C#CF.C=CC(C)(C)C | 51.3 | retro-[2+2] cycloaddition |
| CC(C)(C)C12C=C1C2.F | 58.0 | loss of hydrogen fluoride |

---

Start: COC1OC(C)(C)CC1=O

| product | reaction energy (kcal/mol) | kind |
|---|---|---|
| C=C(C)CC(=O)C(O)OC | 10.8 |  |
| C=C(C)OC(OC)C(=C)O | 29.3 |  |
| COC1OC(C)(C)C=C1O | 8.4 | [1,3] hydrogen shift |

---

Start: FCC1C=CC1

| product | reaction energy (kcal/mol) | kind |
|---|---|---|
| C=C/C=C/CF | -10.6 | ring opening |
| C=C/C=C\CF | -9.0 | ring opening |
| C=C1C=CC1.F | 10.9 | loss of hydrogen fluoride |
| FC1CC=CC1 | -27.7 |  |
| F[C@H]1C[C@H]2C[C@H]21 | 0.4 |  |

---

Start: CCCC(C)(Cl)CN

| product | reaction energy (kcal/mol) | kind |
|---|---|---|
| C=C(CN)CCC.Cl | 22.6 | loss of hydrogen chloride |
| CC/C=C(/C)CN.Cl | 21.9 | loss of hydrogen chloride |
| C=C.CC(C)(Cl)CN | 25.1 | loss of ethylene |
| CC1(Cl)CCCC1.N | -1.0 | loss of ammonia |

---

Start: CNC(C)OF

| product | reaction energy (kcal/mol) | kind |
|---|---|---|
| CNOC(C)F | -40.1 |  |
| CNC(F)OC | -71.4 |  |
| CNC(C)=O.F | -90.6 | loss of hydrogen fluoride |
| C/C=N/C.OF | 19.3 |  |

---

Start: C=C(F)C(S)OC#CCC

| product | reaction energy (kcal/mol) | kind |
|---|---|---|
| CCC(=C=O)C/C(F)=C/S | -41.5 | [3,3] sigmatropic shift |
| CCC(=C=O)C/C(F)=C\S | -40.4 | [3,3] sigmatropic shift |
| C=C(F)C=S.CCC=C=O | -18.7 |  |
| C=C(F)/C=[O+]\[C-]=C(/S)CC | 28.4 | [1,4] shift of a group |
| C=C(F)C=S.CCC#CO | 10.9 |  |
| C=C(F)C1O/C(=C/CC)S1 | -27.8 |  |
| C=C=C(S)OC#CCC.F | 28.3 | loss of hydrogen fluoride |

---

Start: FC(F)(F)OC1=CCC1

| product | reaction energy (kcal/mol) | kind |
|---|---|---|
| C=CC(=C)OC(F)(F)F | -8.2 | ring opening |
| FC1=CCC1.O=C(F)F | 11.6 |  |
| FC(F)(F)O[C@H]1[C@H]2C[C@H]21 | 16.2 |  |
| C#COC(F)(F)F.C=C | 49.1 | retro-[2+2] cycloaddition |

---

Start: NCC1C=C([N+](=O)[O-])C1

| product | reaction energy (kcal/mol) | kind |
|---|---|---|
| C=C(/C=C/CN)[N+](=O)[O-] | -7.6 | ring opening |
| C=C(/C=C\CN)[N+](=O)[O-] | -6.6 | ring opening |
| NCC1C=C(ON=O)C1 | -1.0 | [1,2] shift of a group |
| NCC1C=C=[N+]([O-])OC1 | 33.9 | [1,3] shift of a group |